Isomers, calculated energies in kcal/mol (gas phase, no zero-point energy; best shapes found; ±0.6 kcal/mol)

| isomer | energy |
|---|---|
| CC1NC(=O)OB1O | 0 |
| NC1CC(=O)OB1O | 12 |
| O=C1CC(B(O)O)N1 | 19 |
| O=C/N=C\CB(O)O | 20 |
| OB(O)C1CC(O)=N1 | 33 |
| NC(C=C=O)B(O)O | 35 |
| O=CN1CC1B(O)O | 37 |
| OB(O)C1C=C(O)N1 | 49 |
| C=C([O-])/[NH+]=C/B(O)O | 50 |
| OB1O[C@@]2(O)C[C@@H]1N2 | 52 |